Reactions found by calculation (electronic energies, gas phase; relative to the pair in contact; products in contact; ±1.1 kcal/mol)

reactant: C[S-:3].FC(F)(F)c1ccc(C[CH2:1][Br:2])cc1
product: C[S:3][CH2:1]Cc1ccc(C(F)(F)F)cc1.[Br-:2]
bonds: broken C1–Br2; formed C1–S3
barrier: 6.3 kcal/mol
reaction energy: -34.3 kcal/mol